Computed reactions, easiest found (gas phase, no zero-point energy; reactants and products apart; closed-shell steps only)

C/C=N\C(C)=C(/N)Br
  CC/N=C(/C)C(=N)Br   activation energy 43.0 ± 0.6 kcal/mol; reaction energy -4.2 ± 0.6 kcal/mol  ([1,5] hydrogen shift)
  C=C/N=C(/C)C(N)Br   activation energy 43.5 ± 0.6 kcal/mol; reaction energy +0.2 ± 0.6 kcal/mol  ([1,5] hydrogen shift)
  C=C/N=C(\C)C(N)Br   activation energy 63.7 ± 0.6 kcal/mol; reaction energy -4.6 ± 0.6 kcal/mol  ([1,5] hydrogen shift)
  C/C=N\C(C)(Br)C=N   activation energy 72.6 ± 0.6 kcal/mol; reaction energy +1.0 ± 0.6 kcal/mol

* * *

C=CC(=C)OC.C=CCCCBr
  C=C(OC)C(C)C/C=C/CCBr   activation energy 37.0 ± 0.8 kcal/mol; reaction energy -23.9 ± 0.8 kcal/mol  (addition)

* * *

C1=CO[SiH2]C1
  O=CC1C[SiH2]1   activation energy 59.0 ± 0.3 kcal/mol; reaction energy +41.4 ± 0.3 kcal/mol  ([1,3] shift of a group)
  C1=[O+][SiH-]CC1   activation energy 60.6 ± 0.4 kcal/mol; reaction energy +45.4 ± 0.4 kcal/mol  (hydrogen shift)
  O=C/C=C\[SiH3]   activation energy 70.2 ± 0.4 kcal/mol; reaction energy +36.9 ± 0.3 kcal/mol

* * *

C#CCCCBr.Cl
  C=C(Cl)CCCBr   activation energy 39.9 ± 0.5 kcal/mol; reaction energy -30.7 ± 0.5 kcal/mol  (addition)
  Cl/C=C/CCCBr   activation energy 47.7 ± 0.5 kcal/mol; reaction energy -28.2 ± 0.5 kcal/mol  (addition)

* * *

C=[N+](C)[O-].CC#CCCBr
  CC1=C(CCBr)CN(C)O1   activation energy 15.1 ± 0.7 kcal/mol; reaction energy -46.3 ± 0.7 kcal/mol  ([3+2] cycloaddition)
  C=CC#CC.CN(O)CBr   activation energy 36.4 ± 0.7 kcal/mol; reaction energy +0.4 ± 0.7 kcal/mol
  CC#CC(CBr)CN(C)O   activation energy 39.5 ± 0.7 kcal/mol; reaction energy -21.3 ± 0.7 kcal/mol  (addition)
  CN(O)CCC#CCCBr   activation energy 41.7 ± 0.7 kcal/mol; reaction energy -19.8 ± 0.7 kcal/mol  (addition)
  CC#CCCON(C)CBr   activation energy 47.9 ± 0.7 kcal/mol; reaction energy -15.3 ± 0.7 kcal/mol

* * *

BrC(CC1CC1)Oc1ccccc1
  Br/C=C\C1CC1.O=C1C=CC=CC1   activation energy 64.0 ± 0.9 kcal/mol; reaction energy +36.6 ± 0.9 kcal/mol
  Br[C@@H]1CC2(CC2)[C@H]2C=CCC(=C2)O1   activation energy 106.1 ± 0.9 kcal/mol; reaction energy +47.6 ± 1.0 kcal/mol